Easiest calculated reactions found for C/N=C/C=O, by partner (gas phase, electronic energies; relative to separate molecules; from a machine-learned potential, ±0.03 eV)

| partner | products | barrier (eV) | reaction energy (eV) |
|---|---|---|---|
| ozone | CN1OOOC1C=O | 0.46 | -1.02 |
| methyl azide | CN1N=NN(C)C1C=O | 0.91 | -0.58 |
| hydrogen chloride | C/N=C/C(O)Cl | 1.10 | -0.55 |
| aniline | C/N=C/[C@H](O)[C@@H]1C=CC=CC1=N | 1.16 | 0.36 |
| pyrrole | CN1[C@H]2C=C[C@H](N2)[C@@H]1C=O | 1.16 | 0.31 |
| hydrogen fluoride | CNC(F)C=O | 1.17 | -0.40 |
| hydrogen cyanide | C=NC(C=N)C=O | 1.53 | -0.18 |